Calculated reactions (electronic energies, gas phase; from a machine-learned potential)

C[CH2:1][C:2](C)(CCP)[Cl:3] → C/[CH:1]=[C:2](\C)CCP.[ClH:3] (loss of hydrogen chloride): broken C1–H4, C2–Cl3; formed Cl3–H4; barrier 208 ± 2 kJ/mol

CC[C:1](C)([Cl:2])[CH2:3]CP → CC/[C:1](C)=[CH:3]/CP.[ClH:2] (loss of hydrogen chloride): broken C1–Cl2, C3–H4; formed Cl2–H4; barrier 208 ± 2 kJ/mol

CC[C:1](CCP)([CH3:2])[Cl:3] → CC[C:1](CCP)=[CH2:2].[ClH:3] (loss of hydrogen chloride): broken C1–Cl3, C2–H4; formed Cl3–H4; barrier 209 ± 2 kJ/mol

C[C:3](CCP)([CH2:2][CH3:1])[Cl:4] → C[C:3](CCP)([CH3:1])[CH2:2][Cl:4] (rearrangement): broken C1–C2, C3–Cl4; formed C1–C3, C2–Cl4; barrier 292 ± 2 kJ/mol

CCC(C)(Cl)[CH2:1][CH2:2][PH2:3] → CCC(C)(Cl)[CH3:1].[CH2:2]=[PH:3] (fragmentation): broken C1–C2, P3–H4; formed C1–H4; barrier 377 ± 9 kJ/mol

CCC(C)(Cl)[CH2:1][CH2:2][PH2:3] → CCC(C)(Cl)[CH2:1][PH:3][CH3:2] (rearrangement): broken C1–C2, P3–H4; formed C1–P3, C2–H4; barrier 415 ± 9 kJ/mol